Calculated reaction energies (gas phase, electronic energies; reactants and products apart; closed-shell steps only)

{"reactant": "CN=C=CC(C)S", "reactions_kj_mol": [{"product": "CN[C][C@@H]1S[C@@H]1C", "reaction_energy": 70, "error": 2}, {"product": "C[NH+]=C=CC(C)[S-]", "reaction_energy": 151, "error": 2, "type": "[1,5] hydrogen shift"}, {"product": "C[N+]#CCC(C)[S-]", "reaction_energy": 152, "error": 9, "type": "[1,3] hydrogen shift"}, {"product": "C/N=C1/CC(C)S1", "reaction_energy": -83, "error": 2}, {"product": "C#CNC.C=CS", "reaction_energy": 171, "error": 2}]}

* * *

{"reactant": "CC(C)O[C@@](C)(Br)[C@H](C)Br", "reactions_kj_mol": [{"product": "Br.C=C(OC(C)C)C(C)Br", "reaction_energy": 84, "error": 3, "type": "loss of hydrogen bromide"}, {"product": "Br.C/C(Br)=C(\\C)OC(C)C", "reaction_energy": 97, "error": 3, "type": "loss of hydrogen bromide"}, {"product": "CC(C)OC(C)(C)C(Br)Br", "reaction_energy": 37, "error": 3}, {"product": "C=C(Br)C(C)Br.CC(C)O", "reaction_energy": 94, "error": 3}]}

* * *

{"reactant": "CCN[C@@](N)(S)[C@@H](N)Cl", "reactions_kj_mol": [{"product": "CCNC(N)(S)C=N.Cl", "reaction_energy": 88, "error": 3, "type": "loss of hydrogen chloride"}, {"product": "C=C.NC(Cl)C(N)(N)S", "reaction_energy": 94, "error": 3, "type": "loss of ethylene"}]}

* * *

{"reactant": "CC1NNN1C.O=C1N=CC1Br", "reactions_kj_mol": [{"product": "C[C@@H]1NN(C(=O)[C@H](Br)C=N)N1C", "reaction_energy": -164, "error": 4}, {"product": "C/C=[NH+]/NN(C)[C@@]1([O-])N=C[C@H]1Br", "reaction_energy": 5, "error": 4}]}

* * *

{"reactant": "C[Si]1(C)SCCC1=O", "reactions_kj_mol": [{"product": "C[Si]1(C)CCS1.[C-]#[O+]", "reaction_energy": 40, "error": 2, "type": "loss of carbon monoxide"}, {"product": "C[Si]1(C)SCC1C=O", "reaction_energy": 25, "error": 2}, {"product": "C[Si]1(C)[SH+]CC=C1[O-]", "reaction_energy": 246, "error": 2, "type": "hydrogen shift"}, {"product": "C[Si]1(C)SCC=C1O", "reaction_energy": 14, "error": 2, "type": "[1,3] hydrogen shift"}, {"product": "C/[Si-]=[S+]/CCC(C)=O", "reaction_energy": 146, "error": 2}, {"product": "C[Si@@]12C[C@]1(O)CCS2", "reaction_energy": 133, "error": 2}, {"product": "C=CS[Si](C)(C)C=O", "reaction_energy": 105, "error": 2}, {"product": "C=[Si](C)C(=O)CCS", "reaction_energy": 260, "error": 2}]}

* * *

{"reactant": "C=C=C=C(Cl)Cl.FCOC[SiH3]", "reactions_kj_mol": [{"product": "FCOC[SiH2]CC#CC(Cl)Cl", "reaction_energy": -176, "error": 3, "type": "addition"}, {"product": "C=C(C=C(Cl)Cl)[SiH2]COCF", "reaction_energy": -223, "error": 3, "type": "addition"}, {"product": "CC#CC(Cl)(Cl)[SiH2]COCF", "reaction_energy": -170, "error": 3, "type": "addition"}, {"product": "FCOC[SiH2]CC=C=C(Cl)Cl", "reaction_energy": -165, "error": 3, "type": "addition"}, {"product": "C=CC([SiH2]COCF)=C(Cl)Cl", "reaction_energy": -231, "error": 3, "type": "addition"}, {"product": "FCOCC(=C=C(Cl)Cl)C[SiH3]", "reaction_energy": -153, "error": 3}]}

* * *

{"reactant": "CCN(O)C(C)([SiH2]C)SC", "reactions_kj_mol": [{"product": "CC/N=C(\\C)SC.C[SiH2]O", "reaction_energy": -232, "error": 3}, {"product": "C/C=N/C(C)([SiH2]C)SC.O", "reaction_energy": -115, "error": 3, "type": "loss of water"}, {"product": "C/C=N\\C(C)([SiH2]C)SC.O", "reaction_energy": -90, "error": 3, "type": "loss of water"}, {"product": "CCN(O)[C@@H](C)[Si@@H](C)SC", "reaction_energy": -99, "error": 3}, {"product": "CCN=O.C[SiH2]C(C)SC", "reaction_energy": 86, "error": 3}]}

* * *

{"reactant": "NP(F)C(=O)N1OS1", "reactions_kj_mol": [{"product": "NP(F)C(=O)N=S=O", "reaction_energy": -287, "error": 2, "type": "ring opening"}, {"product": "NP(F)C(=O)[N+](=O)[S-]", "reaction_energy": -103, "error": 2, "type": "ring opening"}, {"product": "NP(F)/C([O-])=S1#[N+]O\\1", "reaction_energy": 153, "error": 3, "type": "[1,2] shift of a group"}]}

* * *

{"reactant": "CCBOC=O.[O+]#CC1(O)[BH2-]C1", "reactions_kj_mol": [{"product": "CCBOC(O)C1=[O+][BH2-]CC1=O", "reaction_energy": -153, "error": 4}]}

* * *

{"reactant": "CC(N)([SiH3])Cl.CC/C=C(/N)S", "reactions_kj_mol": [{"product": "CCC[C-](S)[NH2+][SiH2]C(C)(N)Cl", "reaction_energy": 88, "error": 3, "type": "addition"}]}

* * *

{"reactant": "CCCCC(C)CCS", "reactions_kj_mol": [{"product": "C=CC(C)CCCC.S", "reaction_energy": 83, "error": 3, "type": "loss of hydrogen sulfide"}, {"product": "C=S.CCCCC(C)C", "reaction_energy": 108, "error": 3}, {"product": "C/C=C/CS.CCCC", "reaction_energy": 87, "error": 3}, {"product": "C=C.CCC(C)CCS", "reaction_energy": 106, "error": 3, "type": "loss of ethylene"}]}

* * *

{"reactant": "C/C=N\\CC(=N)P", "reactions_kj_mol": [{"product": "N#CP.[CH2-]/[NH+]=C\\C", "reaction_energy": 144, "error": 2}]}